Loss of hydrogen: 6 computed examples (electronic energies, gas phase; products apart; closed-shell steps only; ±2 kJ/mol)

(reaction energy, barrier; kJ/mol)
C/C=N\C=N | C=CN=C=N.[H][H] | 125 | 266
CCCCOC(N)S | CCCCOC(N)=S.[H][H] | 28 | 310
CN/C(N)=C/P | C/N=C(/N)C=P.[H][H] | 137 | 319
NC1=CCOCC1 | N=C1C=COCC1.[H][H] | 104 | 373
CC1=C(C)OCN1 | C=C1OCN=C1C.[H][H] | 86 | 379
CCC(=O)NC[SiH2]N | C[C@@H]1C(=O)NC[Si@H]1N.[H][H] | 68 | 402